Computed reactions, easiest found (gas phase, electronic energies; reactants and products apart; closed-shell steps only)

reaction, reaction energy, barrier (kcal/mol)
CC#C[C@H](O)[C@H](C)P(C)Cl -> C=CP(C)Cl.CC=C=CO | 27.2 ± 0.7 | 58.2 ± 0.7
CC#C[C@H](O)[C@H](C)P(C)Cl -> C=P[C@@H](C)[C@@H](O)C#CC.Cl | 41.9 ± 0.7 | 61.1 ± 0.7
CC#C[C@H](O)[C@H](C)P(C)Cl -> CC#CC(O)/C(C)=P/C.Cl | 39.2 ± 0.7 | 63.2 ± 0.7
CC#C[C@H](O)[C@H](C)P(C)Cl -> CC#C/C=C(\C)P(C)Cl.O | 5.2 ± 0.7 | 65.5 ± 0.7
CC#C[C@H](O)[C@H](C)P(C)Cl -> C[C@H]1C=C(O)[C@@H](P(C)Cl)C1 | -33.3 ± 0.7 | 74.5 ± 0.7
CC#C[C@H](O)[C@H](C)P(C)Cl -> C/C=C1/O[C@@H]1[C@H](C)P(C)Cl | 5.2 ± 0.7 | 77.8 ± 0.7
CC#C[C@H](O)[C@H](C)P(C)Cl -> C#CC.CC(C=O)P(C)Cl | 15.2 ± 0.7 | 79.2 ± 0.7
CC#C[C@H](O)[C@H](C)P(C)Cl -> CC#CC=O.CCP(C)Cl | 14.4 ± 0.7 | 91.6 ± 0.7
CC(=O)OC(=O)CC#N.FB(F)F -> CC1(F)O[B-](F)(F)OC(CC#N)=[O+]1 | -2.6 ± 0.9 | 24.5 ± 0.9
CC(=O)OC(=O)CC#N.FB(F)F -> CC1(OB(F)F)N=C(F)CC(=O)O1 | 0.1 ± 0.9 | 60.3 ± 0.9
C=CC=C.FCOC(F)(F)F -> C/C=C\CC(F)OC(F)(F)F | -26.9 ± 0.8 | 57.6 ± 0.8
C=CC=C.FCOC(F)(F)F -> C=C[C@H](C)[C@H](F)OC(F)(F)F | -26.4 ± 0.8 | 59.4 ± 2.2
C=CC=C.FCOC(F)(F)F -> FC/C=C/CCOC(F)(F)F | -19.3 ± 0.8 | 77.6 ± 0.8
C=CC=C.FCOC(F)(F)F -> C=CC(CF)COC(F)(F)F | -19.4 ± 0.8 | 81.0 ± 0.8
C=CC(=C)C.CC(=O)OC(=O)CO -> CC(=O)OC1(CO)CC=C(C)CO1 | -17.7 ± 0.5 | 28.9 ± 0.5
C=CC(=C)C.CC(=O)OC(=O)CO -> C=CC(C)(C)OCC(=O)OC(C)=O | -12.5 ± 0.5 | 49.2 ± 0.6